Calculated reaction energies (gas phase, electronic energies; products apart, ions in contact; closed-shell steps only; machine-learned potential)

From CCOC(Cl)(NC)C(C)C

| product | reaction energy (kJ/mol) |
|---|---|
| CCO/C(=[NH+]\C)C(C)C.[Cl-] | 1 ± 3 |
| C/N=C(\Cl)C(C)C.CCO | 58 ± 3 |
| CCC.CCO/C(Cl)=N\C | 91 ± 3 |

From C=C(Cl)C(=C=N)CC

| product | reaction energy (kJ/mol) |
|---|---|
| CCC1=C(Cl)CC1=N | -23 ± 2 |
| CC/C(C#N)=C(/C)Cl | -119 ± 2 |
| C=C(Cl)C1(CC)C=N1 | 74 ± 2 |
| CC/C(C#N)=C(\C)Cl | -110 ± 2 |
| C/C(Cl)=C1/C(=N)C1C | 79 ± 2 |

From C/C(N)=C/CCN

| product | reaction energy (kJ/mol) |
|---|---|
| C=CC(C)=N.CN | 98 ± 2 |
| CC(=N)/C=C\CN.[H][H] | 147 ± 2 |
| CC1(N)CCCN1 | -31 ± 2 |
| C=C/C=C(/C)N.N | 52 ± 2 |
| C=C([NH3+])[CH-]CCN | 256 ± 2 |

From OCOC(Br)=C=NO

| product | reaction energy (kJ/mol) |
|---|---|
| C=O.O=C(Br)/C=N/O | -92 ± 2 |
| C=O.O=C(Br)/C=N\O | -79 ± 2 |
| N#CC(O)(Br)OCO | -267 ± 2 |
| O=N/C=C(\Br)OCO | -31 ± 2 |
| O=CO.ONC#CBr | 33 ± 2 |

From CCC(N)(N)SF

| product | reaction energy (kJ/mol) |
|---|---|
| CCC(=N)N.FS | 65 ± 2 |
| CCC(N)=[NH2+].F[S-] | 44 ± 2 |
| CC1SC1(N)N.F | -12 ± 2 |
| F.NC1(N)CCS1 | -11 ± 2 |

From CC(=O)n1[nH]cc(S)c1=O

| product | reaction energy (kJ/mol) |
|---|---|
| CC1=NNC(C(S)=C=O)O1 | 149 ± 3 |
| CC(=O)/N=C(\O)C(=S)C=N | 43 ± 3 |
| CC(=O)N1NCC(=S)C1=O | 67 ± 3 |
| CC([O-])[N+]1=NC=C(S)C1=O | 286 ± 9 |

From C=C(OCC)N1CC1

| product | reaction energy (kJ/mol) |
|---|---|
| C=C.CC(=O)N1CC1 | -8 ± 2 |
| CCOC1=NCCC1 | -185 ± 2 |
| C=C(OCC)[NH+]1[CH-]C1 | 227 ± 2 |

From CC(C)=COC1=C(C)CO1

| product | reaction energy (kJ/mol) |
|---|---|
| C=C(C)C(=O)OC=C(C)C | -181 ± 2 |